Computed reactions and their energies (gas phase, no zero-point energy; reactants and products apart; machine-learned potential, ±0.7 kcal/mol)

reaction, reaction energy (kcal/mol)
CC1(F)CC(CBr)=C1CF -> C=C(CBr)/C(CF)=C(\C)F | -2.3
CC1(F)CC(CBr)=C1CF -> Br.C=C1CC(C)(F)/C1=C/F | +19.9
CC1(F)CC(CBr)=C1CF -> C=C1CC(CBr)=C1CF.F | +16.8
CC1(F)CC(CBr)=C1CF -> CC1=C(CF)C(F)(CBr)C1 | -0.2
CC1(F)CC(CBr)=C1CF -> CC1=CC(CBr)=C1CF.F | +48.2
CC1(F)CC(CBr)=C1CF -> CC1(F)CC(F)=C(CBr)C1 | -25.4
C=CC(N)SN.OC1=NSCC1 -> C[C@@H]([C@H](N)SN)N1SCC=C1O | -4.3
C=CC(N)SN.OC1=NSCC1 -> NS/C(N)=C\CN1SCCC1O | -7.1
C=CC(N)SN.OC1=NSCC1 -> C[C@@H](OC1=NSCC1)[C@H](N)SN | -20.4
C=CC(N)SN.OC1=NSCC1 -> NSC(N)CCOC1=NSCC1 | -17.9